Computed reactions, easiest found (electronic energies, gas phase; from a machine-learned potential, ±0.6 kcal/mol)

Reactions of NCC1(N)SC1(S)S

| product | barrier (kcal/mol) | reaction energy (kcal/mol) |
|---|---|---|
| NCC(=[NH2+])C([S-])(S)S | 24.1 | 9.7 |
| NCC(N)(S)C(=S)S | 24.4 | -7.0 |
| N/C=C(\N)C(S)(S)S | 32.9 | 2.0 |
| NC([S-])(C[NH3+])C(=S)S | 39.9 | 4.2 |
| N=C(CN)C(S)(S)S | 55.9 | 2.9 |